Calculated reactions, lowest barriers found (electronic energies, gas phase; products apart; machine-learned potential)

C=C(C)C(CO)C(C)C
* C=O.CC(C)=CC(C)C, barrier 188 ± 2 kJ/mol, ΔE = +70 ± 2 kJ/mol  (loss of formaldehyde)
* CC(C)[C@@H]1COC[C@@H]1C, barrier 325 ± 2 kJ/mol, ΔE = -36 ± 2 kJ/mol
* C=C(C)CC(C)C.C=O, barrier 373 ± 2 kJ/mol, ΔE = +72 ± 2 kJ/mol  (loss of formaldehyde)
C#CCC(C)(C)O
* C=C=C.CC(C)=O, barrier 195 ± 1 kJ/mol, ΔE = +52 ± 1 kJ/mol  (loss of acetone)
* C=C(C)O.C=C=C, barrier 266 ± 1 kJ/mol, ΔE = +98 ± 1 kJ/mol
* C#CC=C(C)C.O, barrier 276 ± 1 kJ/mol, ΔE = +51 ± 1 kJ/mol  (loss of water)
* C=C1CC(C)(C)O1, barrier 331 ± 1 kJ/mol, ΔE = -38 ± 1 kJ/mol
* CC(C)(O)C1C=C1, barrier 363 ± 1 kJ/mol, ΔE = +92 ± 1 kJ/mol
* C#CC.CC(C)=O, barrier 364 ± 1 kJ/mol, ΔE = +46 ± 1 kJ/mol  (loss of acetone)
* C.C#CCC(C)=O, barrier 370 ± 1 kJ/mol, ΔE = +47 ± 1 kJ/mol  (loss of methane)
* C#CC(C)(C)CO, barrier 444 ± 1 kJ/mol, ΔE = +19 ± 1 kJ/mol
C#C/C(C)=C\N(CBr)[SiH2]C
* C[SiH2]C=C=C(C)/C=N/CBr, barrier 157 ± 3 kJ/mol, ΔE = +27 ± 3 kJ/mol  ([1,5] shift of a group)
* C=C1C(C)=CN(CBr)[SiH]1C, barrier 195 ± 3 kJ/mol, ΔE = -169 ± 3 kJ/mol
* C=C=C(C)[C@@H]1N(CBr)[Si@H]1C, barrier 223 ± 3 kJ/mol, ΔE = +58 ± 3 kJ/mol
* CC1=C=C[SiH](C)N(CBr)C1, barrier 271 ± 3 kJ/mol, ΔE = -39 ± 3 kJ/mol
* C=C1C(C)=CN([SiH2]C)C1Br, barrier 335 ± 9 kJ/mol, ΔE = -148 ± 3 kJ/mol